Calculated relative energies of isomers, kcal/mol (electronic energies, gas phase; best shapes found; from a machine-learned potential, ±0.7 kcal/mol)

C=C(C)/C(Cl)=C/CC < C=C(C)/C(Cl)=C\CC < CCC1CC(C)=C1Cl
0.0, 2.9, 5.5

CC1(O)CC(CB(O)O)=NO1 < CC(=O)CC(CB(O)O)N=O < C=C(O)CC(CB(O)O)N=O
0.0, 25.8, 42.1